Isomers, calculated energies in eV (gas phase, electronic energies; best shapes found)

CC[Si]1(S)ON1CO < CC[Si](S)(CO)N=O < CC[Si]1(CO)SN1O
0.00, 1.32 ± 0.09, 1.49 ± 0.09

---

C#C/C(C(=C)C)=C(/C)C(=O)Cl < C=C(C)C1=C=COC(Cl)=C1C < C=C(C)C1=C(C)C(Cl)OC#C1 < CC1=C2C3=CO[C@@](Cl)(C1)[C@]32C
0.00, 1.06 ± 0.03, 2.86 ± 0.03, 3.07 ± 0.03

---

COC(C(=O)O)C(C)C < CC(C)COCC(=O)O < CC(C)C1OCC1(O)O
0.00, 0.01 ± 0.02, 0.98 ± 0.02

---

CC1CCC(F)=C(N)C(O)=N1 < CC1=CC[C@@H](F)[C@H](N)C(O)=N1 < CC1=NC(O)=C(N)C(F)CC1 < C[C@@]12C[C@@H]1[C@H](F)[C@H](N)C(O)=N2 < CC1=N[C-](O)C([NH3+])=C(F)CC1
0.00, 0.09 ± 0.03, 0.15 ± 0.03, 0.43 ± 0.03, 2.71 ± 0.04